Substituent effects on [R]CS(=O)(=O)Cl with ammonia, calculated (electronic energies, gas phase; reactants and products apart; lowest routes found; ±0.6 kcal/mol)

R = difluoromethyl: N.O=S(=O)(Cl)CC(F)F → Cl.NS(=O)(=O)CC(F)F

| R | barrier (kcal/mol) | reaction energy (kcal/mol) |
|---|---|---|
| methyl | 31 | -4 |
| H | 32 | -5 |
| carbamoyl | 34 | -6 |
| difluoromethyl | 36 | -8 |
| oxiranyl | 36 | -6 |